Calculated reaction energies (gas phase, electronic energies; products apart)

# CC(O)Sc1ccco1

| product | reaction energy (kJ/mol) |
|---|---|
| CC=O.S=C1CC=CO1 | 81 ± 3 |
| CC=O.Sc1ccco1 | 66 ± 3 |
| C=CO.S=C1CC=CO1 | 120 ± 3 |
| C[C@]1(O)S[C@]12C=CCO2 | 46 ± 3 |
| O[C@H]1C[C@@]2(C=CCO2)S1 | 59 ± 3 |


# CN1[C@@]2(C)[C@H](S)[C@@]12C

| product | reaction energy (kJ/mol) |
|---|---|
| C/N=C(C)/C(C)=C\S | -187 ± 2 |
| C/N=C(C)\C(C)=C\S | -178 ± 2 |
| C[C@H]1[C@@H]2S[C@]2(C)N1C | -145 ± 2 |


# CCC(=S)C(C)(F)N(O)S

| product | reaction energy (kJ/mol) |
|---|---|
| CC/C(S/[SH]=N\O)=C(/C)F | 124 ± 3 |
| CC/C(S)=C(\C)F.ON=S | 82 ± 3 |
| CC[C@]1(S)SN(O)[C@@]1(C)F | -10 ± 3 |
| CCC(=S)C(C)(F)N=S.O | -31 ± 9 |
| CCC(=S)C(C)(F)N=O.S | 63 ± 3 |


# C[C@H]1C[C@@]2(C)CN[C@]1(F)S2

| product | reaction energy (kJ/mol) |
|---|---|
| C[C@H]1C[C@](C)(S)CN=C1F | -2 ± 3 |
| C=C1CN[C@](F)(S)[C@@H](C)C1 | 49 ± 3 |
| CCCC1(C)CN=C(F)S1 | 12 ± 3 |